Loss of methanol, calculated (electronic energies, gas phase; products apart; closed-shell steps only; machine-learned potential)

(barrier, reaction energy; kcal/mol)
COC(C)(C)NC(C)Cl | CC(C)=NC(C)Cl.CO | 55 ± 1 | +17 ± 1
COC(=N)C(C)S | CC(S)C#N.CO | 66 ± 1 | +16 ± 1
COC(C)(C#N)CF | C=C(C#N)CF.CO | 71 ± 1 | +16 ± 1
C=C(CCBr)OC | C#CCCBr.CO | 83 ± 1 | +36 ± 1
OC[C@H]1CC[C@@H](CF)CC1 | CO.FCC1CC=CCC1 | 91 ± 2 | +24 ± 1
COC[C@H]1CC[C@H](CO)CC1 | CO.COCC1CC=CCC1 | 95 ± 2 | +26 ± 1